Calculated reaction energies (gas phase, no zero-point energy; relative to separate molecules)

{"reactant": "C=C(N)NO", "reactions_kj_mol": [{"product": "C/C(N)=[NH+]\\[O-]", "reaction_energy": -3, "error": 2, "type": "[1,4] hydrogen shift"}, {"product": "C/C(N)=N/O", "reaction_energy": -87, "error": 1, "type": "[1,3] hydrogen shift"}, {"product": "CC1(N)NO1", "reaction_energy": 0, "error": 1}, {"product": "C=C([NH3+])[N-]O", "reaction_energy": 168, "error": 1, "type": "[1,3] hydrogen shift"}, {"product": "C=C([NH-])[NH2+]O", "reaction_energy": 164, "error": 2, "type": "[1,3] hydrogen shift"}, {"product": "NC1(O)CN1", "reaction_energy": -97, "error": 1}, {"product": "CC(=N)NO", "reaction_energy": -43, "error": 2, "type": "[1,3] hydrogen shift"}]}
{"reactant": "C=C1NC1O.NC12CC1=N2", "reactions_kj_mol": [{"product": "C=C1N[C@@H]1O[C@H]1CC(N)=N1", "reaction_energy": -261, "error": 3}, {"product": "C[C@@]1(N2C3=C[C@@]32N)N[C@H]1O", "reaction_energy": -106, "error": 3, "type": "addition"}]}
{"reactant": "CC(Br)SC=N.ON1COCS1", "reactions_kj_mol": [{"product": "C[C@@H](Br)S[C@@H](N)ON1COCS1", "reaction_energy": -68, "error": 4, "type": "addition"}]}
{"reactant": "C#C/N=C(\\C#C)CC", "reactions_kj_mol": [{"product": "CCC1=C=CC=C=N1", "reaction_energy": -24, "error": 2, "type": "ring closure (ring of 6)"}]}